Computed reactions and their energies (electronic energies, gas phase; products apart; ±0.7 kcal/mol)

C=C(CS)[SiH2][CH:1]1C=C[CH2:2]1 → C=C(CS)[SiH2]/[CH:1]=C\C=[CH2:2] (ring opening): broken C1–C2; ΔE = -12 kcal/mol

S[CH2:2]C([SiH2]C1C[CH:4]=[CH:3]1)=[CH2:1] → S/[CH:2]=C1/[SiH2][C@H]2C[C@@H:4]([CH2:1]1)[CH2:3]2 (rearrangement): broken C2–H5; formed C1–C4, C3–H5; ΔE = -24 kcal/mol

S[CH2:2]C([SiH2]C1C[CH:4]=[CH:3]1)=[CH2:1] → S/[CH:2]=C1/[SiH2][C@@H]2C[CH2:4][C@@H:3]2[CH2:1]1 (rearrangement): broken C2–H5; formed C1–C3, C4–H5; ΔE = -23 kcal/mol

C=C[C@@H]1N[PH:1]C(N)([NH2:2])[C@H](C)O1 → C=C[C@@H]1N[P-:1][C@](N)([NH3+:2])[C@H](C)O1 ([1,3] hydrogen shift): broken P1–H3; formed N2–H3; ΔE = +37 kcal/mol

C=C[C@@H]1NP[C:1]([NH2:2])([NH2:3])[C@H](C)O1 → C=C[C@@H]1NP[C:1](=[NH:3])[C@H](C)O1.[NH3:2] (loss of ammonia): broken C1–N2, N3–H4; formed N2–H4; ΔE = +14 kcal/mol

C=C[C@@H]1NP[C:1](N)([NH2:2])[C@H:3](C)O1 → C=CC(NP[C:1](N)=[NH:2])O[CH2:3]C (rearrangement): broken C1–C3, N2–H4; formed C3–H4; ΔE = +7 kcal/mol